Loss of carbon dioxide: 5 computed examples (gas phase, no zero-point energy; products apart; from a machine-learned potential, ±0.6 kcal/mol)

(barrier, reaction energy; kcal/mol)
NC(N=C=O)OC=O → N/C=N/C=O.O=C=O: 40.6, -12.0
C/C=C1\C(=O)ON=C2CC21 → CC=C=CCC#N.O=C=O: 20.2, -65.2
O=C(O)C(O)C#CBr → O=C=O.OC=C=CBr: 42.8, -15.1
O=C(O)NC=S → NC=S.O=C=O: 53.5, -2.6
C#CCOC(=O)Cl → C=C=CCl.O=C=O: 46.9, -17.9